Calculated reactions (electronic energies, gas phase; relative to the pair in contact; from a machine-learned potential, ±0.9 kcal/mol)

Reactant: CP(C)c1ccccn1.[CH2-]C#N
Product: CP(C)C1(CC#N)C=CC=C[N-]1
Barrier: 4.6 kcal/mol

Reactant: CP(C)c1ccccn1.[CH2-]C#N
Product: CC#N.CP(C)C1=CC=C=C[N-]1
Barrier: 13.0 kcal/mol

Reactant: CP(C)c1ccccn1.[CH2-]C#N
Product: CC#N.CP(C)c1ccc[c-]n1
Barrier: 17.1 kcal/mol